Calculated reactions, lowest barriers found (gas phase, electronic energies; reactants and products apart)

{"reactant": "C[Si](C)(C)/C=C/O.O=CO", "reactions_ev": [{"product": "C[Si](C)(C)CC(O)OC=O", "barrier": 1.02, "reaction_energy": -0.69, "error": 0.03, "type": "addition"}, {"product": "C[Si](C)(C)/C=C/OC(O)O", "barrier": 1.69, "reaction_energy": 0.03, "error": 0.03, "type": "addition"}, {"product": "C[Si](C)(C)[C@H](O)[C@H](O)C=O", "barrier": 3.03, "reaction_energy": 0.15, "error": 0.03}]}

{"reactant": "O/C=C\\c1ccco1.O=CO", "reactions_ev": [{"product": "O=COC1(/C=C\\O)C=CCO1", "barrier": 1.2, "reaction_energy": 0.27, "error": 0.02, "type": "addition"}, {"product": "O=CC(c1ccco1)C(O)O", "barrier": 1.31, "reaction_energy": -0.08, "error": 0.02, "type": "addition"}, {"product": "O=COC1C=C(/C=C\\O)OC1", "barrier": 1.62, "reaction_energy": -0.01, "error": 0.02, "type": "addition"}, {"product": "O=C(O)[C@H]1C=C[C@H](/C=C\\O)O1", "barrier": 2.34, "reaction_energy": 0.12, "error": 0.02, "type": "addition"}]}

{"reactant": "O/C=C\\O.O=CO", "reactions_ev": [{"product": "O=CC(O)C(O)O", "barrier": 0.99, "reaction_energy": -0.45, "error": 0.01, "type": "addition"}, {"product": "O=COC(O)CO", "barrier": 1.37, "reaction_energy": -0.84, "error": 0.01, "type": "addition"}, {"product": "O/C=C\\OC(O)O", "barrier": 1.76, "reaction_energy": -0.02, "error": 0.01, "type": "addition"}, {"product": "O.O=CO/C=C\\O", "barrier": 1.87, "reaction_energy": -0.03, "error": 0.01}, {"product": "O=CC(O)OCO", "barrier": 2.36, "reaction_energy": -0.1, "error": 0.01, "type": "addition"}]}